Calculated relative energies of isomers, kcal/mol (gas phase, electronic energies; best shapes found; machine-learned potential, ±0.7 kcal/mol)

isomer,energy
CN1CCOCC(=O)N1,0
CN(N)/C=C\C(=O)CO,5
CN1C[C@H]2OC[C@@]2(O)N1,20
CN(N)CC1OCC1=O,27
CN(N)/C=C/OCC=O,32
CN(N)CC1OC=C1O,47

isomer,energy
C=C1C(=O)C[C@H](C)[C@]1(C)N,0
C=CC(=O)CC(C)C(C)=N,11
C=C(C(C)=N)C(=O)CCC,13
C=C(C)C(C)(N)C(=C)C=O,23

isomer,energy
O=C1CCC(F)O1,0
O=CCCC(=O)F,9
O=C(F)C/C=C\O,17
O=C(F)C/C=C/O,18
OC1(F)CC=CO1,19
OC1CC=C(F)O1,30
O=CC/C=C(/O)F,34

isomer,energy
CC(C)C(=O)CCC(=O)N(C)C,0
CC(C)=C(O)CCC(=O)N(C)C,9
CC(C)C(=O)C/C=C(\[O-])[NH+](C)C,38

isomer,energy
COC(=O)C1=CCC(O)(C(F)F)O1,0
COC(=O)C(=O)CCC(=O)C(F)F,0
COC(=O)/C(O)=C\CC(=O)C(F)F,7
COC(=O)C(=O)C/C=C(\O)C(F)F,9
COC(=O)C(=O)CCC(O)=C(F)F,17

isomer,energy
C=C1NC(C)=C([SiH3])N=C1C,0
C=C1N=C([SiH3])C(C)(N)C1=C,14
C=CC1(C)N=C([SiH3])C(=C)N1,16
C=C1C(C)=NC1([SiH3])C(C)=N,30
C=C(C)/C(C)=N\C([SiH3])=C=N,37
C=C/C(C)=N\C(=[SiH2])C(C)=N,42
C=C=C(C)/N=C(/[SiH3])C(C)=N,47